Calculated reaction path (gas phase, electronic energies; ±0.7 kcal/mol)

C[C@@H](Br)[C@@]1(C)CCO[SiH2]C1 → Br.C=CC1(C)CCO[SiH2]C1 (loss of hydrogen bromide)

Start (Å)
C -1.220 -2.139 -0.270
C 0.125 -1.743 0.309
Br 1.486 -2.839 -0.612
C 0.471 -0.245 0.269
C 1.857 -0.013 0.870
C 0.439 0.280 -1.178
C 0.554 1.791 -1.316
O -0.559 2.490 -0.762
Si -1.602 1.727 0.244
C -0.581 0.477 1.181
H -1.243 -2.003 -1.349
H -1.421 -3.186 -0.061
H -2.019 -1.540 0.169
H 0.208 -2.076 1.342
H 2.641 -0.440 0.248
H 1.920 -0.469 1.860
H 2.047 1.054 0.986
H -0.488 -0.027 -1.669
H 1.256 -0.181 -1.737
H 1.463 2.161 -0.839
H 0.606 2.051 -2.374
H -2.200 2.745 1.123
H -2.692 1.054 -0.501
H -1.215 -0.239 1.707
H -0.049 1.025 1.963

Saddle point (Å), 50.4 kcal/mol above the start
C -1.239 -2.056 -0.434
C -0.188 -1.558 0.347
Br 1.548 -2.997 -1.524
C 0.417 -0.213 0.289
C 1.852 -0.237 0.807
C 0.358 0.429 -1.108
C 0.454 1.945 -1.096
O -0.711 2.563 -0.545
Si -1.657 1.740 0.503
C -0.511 0.526 1.349
H -0.362 -2.564 -1.115
H -1.794 -2.894 -0.033
H -1.788 -1.377 -1.071
H 0.215 -2.214 1.112
H 2.478 -0.821 0.135
H 1.893 -0.682 1.801
H 2.240 0.778 0.880
H -0.565 0.164 -1.628
H 1.173 0.004 -1.697
H 1.326 2.282 -0.532
H 0.557 2.308 -2.117
H -2.248 2.691 1.457
H -2.742 1.006 -0.184
H -1.068 -0.180 1.974
H 0.147 1.070 2.029

Product (Å), 19.4 kcal/mol from the start
C -1.139 -2.127 -0.576
C -0.443 -1.533 0.396
Br 2.033 -3.131 -2.267
C 0.228 -0.183 0.386
C 1.689 -0.390 0.804
C 0.185 0.476 -1.006
C 0.307 1.993 -0.982
O -0.880 2.612 -0.486
Si -1.727 1.848 0.698
C -0.472 0.703 1.461
H 0.936 -2.803 -1.420
H -1.577 -3.102 -0.415
H -1.311 -1.669 -1.539
H -0.329 -2.067 1.337
H 2.204 -1.065 0.121
H 1.741 -0.807 1.811
H 2.221 0.564 0.809
H -0.762 0.257 -1.506
H 0.976 0.054 -1.630
H 1.158 2.312 -0.374
H 0.461 2.368 -1.993
H -2.231 2.859 1.644
H -2.880 1.107 0.143
H -0.879 0.082 2.262
H 0.277 1.352 1.929

Bond lengths, start to saddle to product (Å; atoms in order): C1–H11 1.09, 1.22, 2.34; C2–Br3 1.97, 2.93, 3.97; Br3–H11 2.95, 2.00, 1.43